Lowest calculated barriers found (electronic energies, gas phase; products apart, ions in contact; closed-shell steps only)

CN1C=CCC1
1. C[N+]1=CCC[CH-]1; Ea = 60.0 ± 0.4 kcal/mol, energy change 29.8 ± 0.4 kcal/mol
2. C[NH+]1C=C[CH-]C1; Ea = 66.7 ± 0.4 kcal/mol, energy change 48.8 ± 0.4 kcal/mol
3. C=[N+]1[CH-]CCC1; Ea = 76.3 ± 0.4 kcal/mol, energy change 27.2 ± 0.4 kcal/mol
4. C/N=C\C1CC1; Ea = 83.5 ± 2.0 kcal/mol, energy change 16.1 ± 0.4 kcal/mol

CSCCNSS
1. CSCC[NH2+]S[S-]; Ea = 31.8 ± 0.5 kcal/mol, energy change 14.7 ± 0.5 kcal/mol
2. C=N.C=[S+]C.[S-]S; Ea = 77.8 ± 2.1 kcal/mol, energy change 70.2 ± 2.1 kcal/mol
3. CN(CCS)SS; Ea = 91.3 ± 0.5 kcal/mol, energy change 2.6 ± 0.5 kcal/mol

C=C(C)C(C)(CC)N(C)C
1. C=C=C.CCC(C)N(C)C; Ea = 96.0 ± 2.1 kcal/mol, energy change 36.2 ± 0.7 kcal/mol